Computed reactions and their energies (gas phase, no zero-point energy; products apart; from a machine-learned potential, ±0.8 kcal/mol)

From C#CN(C)SC(O)(C=C)C=C
- C=C=[N+](C)[S-].C=CC(=O)C=C: reaction energy +10 kcal/mol
- C#CN(C)S.C=CC(=O)C=C: reaction energy +11 kcal/mol
- C#CN(C)SC(C)C(=O)C=C: reaction energy -15 kcal/mol
- C#CN(C)SC(=O)C=C.C=C: reaction energy +7 kcal/mol  (loss of ethylene)